Computed reactions, easiest found (gas phase, electronic energies; reactants and products apart; closed-shell steps only; from a machine-learned potential)

reactant: C[C@H]1[C@@H](N)[C@H]1F.O=C(F)C1=NS1
product: C[C@@H]1[C@H](F)N(C(=S)C(=O)F)[C@@H]1N
reaction energy: -3.29 ± 0.04 eV
barrier: 0.63 ± 0.04 eV

reactant: C[C@H]1[C@@H](N)[C@H]1F.O=C(F)C1=NS1
product: C[C@@H]1[C@H](F)[C@@H]1NC(=O)F.[C-]#[N+]S
reaction energy: -1.15 ± 0.04 eV
barrier: 0.83 ± 0.04 eV

reactant: C[C@H]1[C@@H](N)[C@H]1F.O=C(F)C1=NS1
product: C[C@@H](C(=O)C1=NS1)[C@H](F)[C@H](N)F
reaction energy: -1.63 ± 0.04 eV
barrier: 1.04 ± 0.04 eV


reactant: O=C1C=C[SiH]1F
product: F[SiH]1C=C1.[C-]#[O+]
reaction energy: 0.90 ± 0.02 eV
barrier: 1.79 ± 0.02 eV

reactant: O=C1C=C[SiH]1F
product: C#C.O=C=[SiH]F
reaction energy: 2.72 ± 0.02 eV
barrier: 2.81 ± 0.02 eV

reactant: O=C1C=C[SiH]1F
product: OC1=C=C[SiH]1F
reaction energy: 2.55 ± 0.02 eV
barrier: 3.38 ± 0.02 eV

reactant: O=C1C=C[SiH]1F
product: OC1=CC=[Si]1F
reaction energy: 1.90 ± 0.02 eV
barrier: 3.67 ± 0.02 eV


reactant: C/C(O)=C\NS.OCCC(F)Br
product: C[C@H](O)[C@H](NS)OCC[C@@H](F)Br
reaction energy: -0.82 ± 0.04 eV
barrier: 1.96 ± 0.04 eV

reactant: C/C(O)=C\NS.OCCC(F)Br
product: C[C@](O)(CNS)OCC[C@@H](F)Br
reaction energy: -1.02 ± 0.04 eV
barrier: 2.09 ± 0.04 eV


reactant: C[C@]1(CC#CS)CCC[C@H]1O
product: C=C1CCCC1O.C=C=CS
reaction energy: 1.14 ± 0.03 eV
barrier: 2.86 ± 0.03 eV

reactant: C[C@]1(CC#CS)CCC[C@H]1O
product: C[C@@]12CC=C(S)O[C@@H]1CCC2
reaction energy: -1.29 ± 0.03 eV
barrier: 3.45 ± 0.03 eV

reactant: C[C@]1(CC#CS)CCC[C@H]1O
product: CCCC(C)(C=O)CC#CS
reaction energy: 0.27 ± 0.03 eV
barrier: 3.59 ± 0.03 eV

reactant: C[C@]1(CC#CS)CCC[C@H]1O
product: CC(CC#CS)CCCC=O
reaction energy: 0.30 ± 0.03 eV
barrier: 3.75 ± 0.03 eV


reactant: C=C(C)P(C)Br.N=C=NCN
product: CC(CC(=N)/N=C/N)P(C)Br
reaction energy: -1.48 ± 0.03 eV
barrier: 1.56 ± 0.03 eV

reactant: C=C(C)P(C)Br.N=C=NCN
product: CP(Br)C(C)(C)C(=N)/N=C/N
reaction energy: -1.50 ± 0.03 eV
barrier: 1.78 ± 0.03 eV

reactant: C=C(C)P(C)Br.N=C=NCN
product: CC(CN=C=NCN)P(C)Br
reaction energy: -0.61 ± 0.03 eV
barrier: 2.52 ± 0.03 eV

reactant: C=C(C)P(C)Br.N=C=NCN
product: C[C@H](C[C@H](N)N=C=N)P(C)Br
reaction energy: -1.03 ± 0.03 eV
barrier: 3.45 ± 0.03 eV


reactant: C=C(C)NCCC=N
product: C=CC=N.CC(C)=N
reaction energy: 0.50 ± 0.02 eV
barrier: 2.33 ± 0.02 eV

reactant: C=C(C)NCCC=N
product: C=C1CNCCCN1
reaction energy: -0.17 ± 0.02 eV
barrier: 2.65 ± 0.02 eV

reactant: C=C(C)NCCC=N
product: CC(C)=NCCC=N
reaction energy: -0.17 ± 0.02 eV
barrier: 2.71 ± 0.02 eV

reactant: C=C(C)NCCC=N
product: CC1=NCCCNC1
reaction energy: -0.34 ± 0.02 eV
barrier: 2.76 ± 0.02 eV

reactant: C=C(C)NCCC=N
product: C#N.C=C(C)NCC
reaction energy: 0.31 ± 0.02 eV
barrier: 4.53 ± 0.03 eV


reactant: CSC(=O)CC=C=O
product: CSC1C=CC(=O)O1
reaction energy: -0.53 ± 0.02 eV
barrier: 1.73 ± 0.02 eV

reactant: CSC(=O)CC=C=O
product: CSC1=CCC(=O)O1
reaction energy: -0.44 ± 0.02 eV
barrier: 2.07 ± 0.03 eV

reactant: CSC(=O)CC=C=O
product: CS.O=C=CC=C=O
reaction energy: 1.66 ± 0.02 eV
barrier: 2.80 ± 0.02 eV

reactant: CSC(=O)CC=C=O
product: COC(=S)CC=C=O
reaction energy: 0.62 ± 0.02 eV
barrier: 2.81 ± 0.02 eV

reactant: CSC(=O)CC=C=O
product: CSC(=O)CC#CO
reaction energy: 1.37 ± 0.02 eV
barrier: 2.94 ± 0.03 eV

reactant: CSC(=O)CC=C=O
product: CC(=C=O)CC(=O)S
reaction energy: 0.08 ± 0.02 eV
barrier: 3.45 ± 0.03 eV


reactant: C/C(ON)=C(\C)C(O)O
product: CC(=O)C(C)(N)C(O)O
reaction energy: -2.42 ± 0.03 eV
barrier: 1.19 ± 0.09 eV

reactant: C/C(ON)=C(\C)C(O)O
product: C/C(C=O)=C(\C)ON.O
reaction energy: 0.20 ± 0.03 eV
barrier: 1.85 ± 0.03 eV


reactant: CN/C=C/B(O)C(C)C
product: C=CNC.CC(C)B=O
reaction energy: 0.76 ± 0.03 eV
barrier: 2.35 ± 0.03 eV

reactant: CN/C=C/B(O)C(C)C
product: C=CC.CN/C=C/BO
reaction energy: 1.28 ± 0.03 eV
barrier: 2.60 ± 0.03 eV

reactant: CN/C=C/B(O)C(C)C
product: CN[C@H]1CB(O)[C@@H](C)C1
reaction energy: -0.15 ± 0.03 eV
barrier: 4.18 ± 0.03 eV


reactant: C#CN=C=C=O.PC#CCCl
product: [O-]C#C[N+]#CCPC#CCCl
reaction energy: -2.22 ± 0.03 eV
barrier: 0.71 ± 0.03 eV


reactant: CCC1=C2CC(C)(C1)O2
product: CC[C@@]12[C]O[C@@](C)(C1)C2
reaction energy: -1.20 ± 0.02 eV
barrier: 0.39 ± 0.02 eV


reactant: CC(N)(CN)CP
product: CC([NH3+])([CH-]N)CP
reaction energy: 2.80 ± 0.02 eV
barrier: 3.10 ± 0.02 eV

reactant: CC(N)(CN)CP
product: C.N=C(CN)CP
reaction energy: 0.59 ± 0.02 eV
barrier: 3.55 ± 0.02 eV

reactant: CC(N)(CN)CP
product: CCC(N)(P)CN
reaction energy: 0.15 ± 0.02 eV
barrier: 4.01 ± 0.02 eV

reactant: CC(N)(CN)CP
product: CC(C)(N)CNP
reaction energy: -0.17 ± 0.02 eV
barrier: 4.36 ± 0.02 eV

reactant: CC(N)(CN)CP
product: C=P.CC(N)CN
reaction energy: 1.15 ± 0.02 eV
barrier: 4.58 ± 0.02 eV

reactant: CC(N)(CN)CP
product: C=N.CC(N)CP
reaction energy: 1.10 ± 0.02 eV
barrier: 4.59 ± 0.02 eV

reactant: CC(N)(CN)CP
product: CCC(N)(N)CP
reaction energy: -0.11 ± 0.02 eV
barrier: 4.68 ± 0.02 eV